Calculated barriers (electronic energies, gas phase; relative to separate molecules; closed-shell steps only; from a machine-learned potential)

**C=C(C#N)SC#N**
* C#CC#N.N=C=S, Ea = 57.8 ± 0.5 kcal/mol
* C=C(C#N)C1=NS1, Ea = 65.0 ± 2.1 kcal/mol
* C=C=C=NN=C=S, Ea = 69.5 ± 0.6 kcal/mol
* C=C1N=C1N=C=S, Ea = 78.2 ± 0.5 kcal/mol
* [C-]#[N+]CC(=S)C#N, Ea = 92.9 ± 2.1 kcal/mol

**N=C(F)N=C=S.O=C=C/C=N/S**
* N/C(F)=N\C(=S)S/N=C/C=C=O, Ea = 32.4 ± 0.8 kcal/mol
* O=C(C/C=N/S)/N=C(/F)N=C=S, Ea = 38.5 ± 0.8 kcal/mol
* N=C(F)/N=C(/S)C=C=NS.[C-]#[O+], Ea = 51.6 ± 0.8 kcal/mol

**NCCCNCN**
* C=NCCCN.N, Ea = 58.9 ± 0.5 kcal/mol
* C=CCNCN.N, Ea = 69.4 ± 0.5 kcal/mol
* C=CCN.NCN, Ea = 72.3 ± 0.5 kcal/mol
* CN.N=CCCN, Ea = 78.4 ± 0.5 kcal/mol

**C/C=C(\C)P(C)CC**
* C=C.CC/C(C)=P/C, Ea = 53.8 ± 0.6 kcal/mol